Computed reactions and their energies (gas phase, no zero-point energy; reactants and products apart; ±2 kJ/mol)

C[Si](C)(C)[CH:1]1C[O:2]1.[ClH:3] → C[Si](C)(C)[CH:1](C[OH:2])[Cl:3] (two become one): broken C1–O2, Cl3–H4; formed C1–Cl3, O2–H4; ΔE = -140 kJ/mol

C[Si](C)(C)C1[O:1][CH2:2]1.[ClH:3] → C[Si](C)(C)C([OH:1])[CH2:2][Cl:3] (two become one): broken O1–C2, Cl3–H4; formed O1–H4, C2–Cl3; ΔE = -130 kJ/mol

C[Si:1](C)(C1CO1)[CH3:2].[ClH:3] → C[Si:1](C)(C1CO1)[Cl:3].[CH4:2] (exchange): broken Si1–C2, Cl3–H4; formed Si1–Cl3, C2–H4; ΔE = -119 kJ/mol

C[Si](C)(C)[CH:1]1O[CH2:2]1.[ClH:3] → C[Si](C)(C)[CH:1](O[CH3:2])[Cl:3] (two become one): broken C1–C2, Cl3–H4; formed C1–Cl3, C2–H4; ΔE = -99 kJ/mol

C[Si](C)(C)[CH:1]1O[CH2:2]1.[ClH:3] → C[Si](C)(C)[CH2:1]O[CH2:2][Cl:3] (two become one): broken C1–C2, Cl3–H4; formed C1–H4, C2–Cl3; ΔE = -92 kJ/mol

C[Si](C)(C)[CH:1]1[O:2][CH2:3]1.[ClH:4] → C[Si](C)(C)[C:1](=[O:2])[CH2:3][Cl:4].[H:5][H:6] (exchange): broken C1–H5, O2–C3, Cl4–H6; formed C3–Cl4, H5–H6; ΔE = -15 kJ/mol


ClC[CH:1]1C[O:2]1.[ClH:3] → ClC[CH:1](C[OH:2])[Cl:3] (two become one): broken C1–O2, Cl3–H4; formed C1–Cl3, O2–H4; ΔE = -132 kJ/mol

ClCC1[O:1][CH2:2]1.[ClH:3] → ClCC([OH:1])[CH2:2][Cl:3] (two become one): broken O1–C2, Cl3–H4; formed O1–H4, C2–Cl3; ΔE = -136 kJ/mol